Computed reactant, transition state and product (gas phase, electronic energies; ±0.7 kcal/mol)

C=CC(OC=N)S(C)(=O)=O → C/C=C/S(C)(=O)=O.N=C=O (loss of isocyanic acid)

Reactant (Å):
C 1.9 0.8 -1.9
C 1.3 -0.2 -1.1
C 0.2 0.2 -0.1
O -0.9 -0.7 -0.2
C -1.7 -0.6 -1.2
N -2.7 -1.3 -1.3
S 1.0 0.0 1.5
C -0.4 0.1 2.6
O 1.5 -1.3 1.6
O 1.8 1.2 1.7
H 1.6 1.8 -1.8
H 2.6 0.5 -2.6
H 1.6 -1.2 -1.2
H -0.1 1.2 -0.2
H -1.3 0.2 -2.0
H -3.2 -1.0 -2.2
H -1.1 -0.7 2.4
H -0.0 0.0 3.6
H -0.9 1.0 2.4

Transition state (Å), 47.8 kcal/mol above it:
C 0.8 0.5 -2.2
C 1.3 0.0 -1.0
C 0.7 0.6 0.1
O -1.2 -0.2 -0.0
C -1.6 -0.3 -1.2
N -2.7 -0.6 -1.7
S 1.2 -0.0 1.7
C -0.2 -0.2 2.7
O 1.8 -1.3 1.5
O 2.0 1.1 2.3
H 0.4 1.5 -2.3
H 1.1 -0.0 -3.1
H 1.8 -0.9 -0.9
H 0.3 1.6 0.1
H -0.7 -0.1 -2.0
H -2.6 -0.6 -2.7
H -0.8 -1.0 2.3
H 0.1 -0.4 3.7
H -0.8 0.8 2.7

Product (Å), at -20.8 kcal/mol:
C 0.7 -0.0 -2.4
C 1.1 -0.4 -1.0
C 1.0 0.3 0.0
O -2.2 1.0 0.6
C -2.8 0.8 -0.4
N -3.5 0.5 -1.4
S 1.6 -0.2 1.6
C 0.1 -0.4 2.6
O 2.2 -1.5 1.4
O 2.4 0.8 2.2
H 0.2 0.9 -2.4
H 1.6 0.1 -3.1
H 1.6 -1.4 -0.9
H 0.6 1.3 0.1
H 0.0 -0.8 -2.8
H -3.2 0.6 -2.3
H -0.5 -1.2 2.1
H 0.4 -0.7 3.6
H -0.4 0.5 2.6

Changing bonds at start, saddle and product (Å; atoms numbered as listed): C3–O4 1.42, 2.06, 3.31; C5–H15 1.09, 1.21, 4.02; C1–H15 3.25, 1.59, 1.09